Isomers by computed energy, kJ/mol (electronic energies, gas phase; best shapes found)

CCC#CC1(C)C=CCO1 < CC/C=C1/[C@@H]2C=CO[C@]12C < CC=C=C1[C@@H]2CCO[C@]12C
0, 10 ± 2, 58 ± 2

C/C=C(C=O)/N=C/C=N < C=CC(=C\O)/N=C/C=N < CC/C(C=O)=N\C=C=N < C[C@@H]1C(C=O)=N[C@H]1C=N
0, 23 ± 3, 26 ± 3, 29 ± 3

CC1=C[C@@H](S)CC[C@H]1C < C[C@@H]1[C@H]2S[C@H]2CC[C@H]1C < C[C@@H]1CCC=C[C@]1(C)S < CCC(C)/C(C)=C\C=S < C=C(C)C(C)CCC=S
0, 1 ± 3, 5 ± 3, 66 ± 3, 95 ± 3

N=C1C=CNSO1 < N=C(O)/C=C\N=S < O=C1C=C[NH+]([S-])N1 < N=C1CC2N=S2O1
0, 57 ± 9, 82 ± 2, 106 ± 2

CCCC(N)=S < CCCC(=N)S < CC/C=C(\N)S < C=C(N)SCC < C[C@@H]1C[C@@]1(N)S < CC/C=C(/[NH3+])[S-]
0, 45 ± 2, 68 ± 2, 71 ± 2, 107 ± 2, 152 ± 2

SC1CNNCS1 < C=NNCC(S)S < CNNCSC=S < S=CCNNCS < [CH2-]/[NH+]=N\CC(S)S
0, 43 ± 2, 61 ± 2, 75 ± 2, 114 ± 2

C=CCC(Cl)/C(N)=N/C < C/N=C(\N)[C@@]1(Cl)C[C@H]1C ≈ CNC(=N)[C@@]1(Cl)C[C@H]1C < C=CC/C(Cl)=C(/N)NC
0, 19 ± 3, 19 ± 3, 40 ± 3

CCC1=C(C)[C@@H](C)N[C@@H]1Br < C/C=C(/C)C(Br)(C=N)CC < CC[C@@]1(Br)C=N[C@@]1(C)CC ≈ CC[C@@]1(C)N=C[C@]1(Br)CC
0, 91 ± 3, 107 ± 3, 107 ± 3

N=C/C=C/OCSF < NC=C=COCSF < [CH2-][S+](F)OC=C=CN
0, 70 ± 2, 183 ± 2

C/C(=C(/N)P1O[C@@H]1F)[C@H](C)P < C[C@H](P)[C@](C)(F)/C(N)=P\C=O < C[C@@H]1P[C@]1(C)[C@H](N)P1O[C@@H]1F
0, 5 ± 3, 10 ± 3